Calculated reactions (gas phase, no zero-point energy; relative to separate molecules; ±0.6 kcal/mol)

C(=[CH2:3])[OH:4].CS(=O)(=O)[C:1]#[N:2] → CS(=O)(=O)/[CH:1]=[N:2]/[CH2:3]C=[O:4] (addition): broken O4-H5; formed C1-H5, N2-C3; barrier 36.2 kcal/mol; ΔE = -18.0 kcal/mol

C=C[OH:3].CS(=O)(=O)[C:1]#[N:2] → C=C[O:3][C:1](S(C)(=O)=O)=[NH:2] (addition): broken O3-H4; formed C1-O3, N2-H4; barrier 53.3 kcal/mol; ΔE = -17.9 kcal/mol